Calculated reactions (electronic energies, gas phase; products apart; closed-shell steps only; machine-learned potential)

CN[C:1](=[C:2]=[OH+:3])[S-:4]>>CN[C:1][SH:4].[C-:2]#[O+:3]
broken C1–C2, O3–H5; formed S4–H5
activation energy 54 ± 2 kJ/mol; reaction energy -9 ± 2 kJ/mol

[OH+]=[C:2]=C([S-])N[CH3:1]>>O[CH:2]1C(=S)N[CH2:1]1
broken C1–H3; formed C1–C2, C2–H3
activation energy 135 ± 2 kJ/mol; reaction energy -127 ± 2 kJ/mol

C[NH:1]C([S-])=[C:2]=[OH+]>>C/[N:1]=C(\[S-])[CH:2]=[OH+]
broken N1–H3; formed C2–H3
activation energy 163 ± 2 kJ/mol; reaction energy 28 ± 9 kJ/mol

C([NH:2][CH3:1])(=[C:3]=[OH+:4])[S-:5]>>C(=[NH:2])([C:3]([CH3:1])=[O:4])[SH:5]
broken C1–N2, O4–H6; formed C1–C3, S5–H6
activation energy 270 ± 2 kJ/mol; reaction energy -187 ± 2 kJ/mol

Cl/C(=C(\Br)[CH3:1])[C:2]1=C[S:3]1>>ClC(C(Br)=[CH2:1])=[C:2]=C[SH:3]
broken C1–H4, C2–S3; formed S3–H4
activation energy 88 ± 2 kJ/mol; reaction energy -54 ± 2 kJ/mol

C/C(Br)=C(/Cl)[C:1]1=[CH:2][S:3]1>>C/C(Br)=C(/Cl)[CH:1]=[C:2]=[S:3]
broken C1–S3, C2–H4; formed C1–H4
activation energy 106 ± 9 kJ/mol; reaction energy -113 ± 2 kJ/mol

Cl/C(C1=[CH:2][S:3]1)=C(\Br)[CH3:1]>>ClC1=C(Br)[CH2:1][CH2:2]C1=[S:3]
broken C1–H4, C2–S3; formed C1–C2, C2–H4
activation energy 123 ± 2 kJ/mol; reaction energy -223 ± 3 kJ/mol

C/C(Br)=[C:1](/[Cl:2])[C:3]1=C[S:4]1>>CC(Br)=[C:1]=[C:3]=C[S:4][Cl:2]
broken C1–Cl2, C3–S4; formed Cl2–S4
activation energy 205 ± 10 kJ/mol; reaction energy -22 ± 2 kJ/mol

C=C(CO)[CH:2](C(N)=[CH2:1])[NH:3][CH2:4]C>>C=C(CO)/[CH:2]=C(/N)[CH3:1].C[CH:4]=[NH:3]
broken C2–N3, C4–H5; formed C1–H5
activation energy 236 ± 3 kJ/mol; reaction energy 45 ± 3 kJ/mol

C=C(N)C(C(=C)CO)[NH:1][CH2:2][CH3:3]>>C=C(N)C(C(=C)CO)[NH2:1].[CH2:2]=[CH2:3]
broken N1–C2, C3–H4; formed N1–H4
activation energy 311 ± 3 kJ/mol; reaction energy 80 ± 3 kJ/mol

CCN[CH:3](C(CO)=[CH2:4])[C:2](N)=[CH2:1]>>CCN/[CH:3]=C(/CO)[CH3:4].N[C:2]#[CH:1]
broken C1–H5, C2–C3; formed C4–H5
activation energy 327 ± 3 kJ/mol; reaction energy 173 ± 3 kJ/mol

C=C(C[OH:3])C(NCC)[C:2](N)=[CH2:1]>>C=C1C[O:3][CH2:1][C@H:2](N)[C@@H]1NCC
broken O3–H4; formed C1–O3, C2–H4
activation energy 333 ± 3 kJ/mol; reaction energy -29 ± 3 kJ/mol